Computed reactions and their energies (gas phase, no zero-point energy; relative to separate molecules; from a machine-learned potential, ±0.8 kcal/mol)

From BC.C=C/C=C/c1ccccc1
→ CBC/C=C\Cc1ccccc1: energy change -28.7 kcal/mol  (addition)
→ CBC(/C=C\C)c1ccccc1: energy change -27.7 kcal/mol  (addition)